Calculated start, saddle point and product (electronic energies, gas phase; ±0.7 kcal/mol)

C[C@]1(O)C[SiH2][C@@](C)(CBr)C1=O → CC1=C[SiH2]C(C)(CBr)C1=O.O (loss of water)

Start (Å)
C -2.66 -0.65 -0.18
C -1.25 -0.39 -0.64
O -1.22 0.16 -1.97
C -0.37 -1.64 -0.74
Si 1.38 -0.95 -0.81
C 0.98 0.48 0.39
C 1.15 -0.05 1.83
C 1.70 1.80 0.30
Br 1.62 2.61 -1.46
C -0.53 0.68 0.21
O -1.12 1.64 0.65
H -3.15 -1.33 -0.87
H -2.67 -1.09 0.82
H -3.22 0.29 -0.13
H -1.63 1.03 -1.93
H -0.49 -2.26 0.16
H -0.67 -2.23 -1.60
H 2.39 -1.84 -0.21
H 1.81 -0.54 -2.15
H 0.62 -0.99 1.99
H 2.20 -0.23 2.04
H 0.76 0.68 2.54
H 1.25 2.53 0.97
H 2.76 1.69 0.53

Saddle point (Å), 64.9 kcal/mol above the start
C -2.61 -0.73 0.14
C -1.23 -0.48 -0.38
O -1.48 0.29 -1.97
C -0.38 -1.51 -0.91
Si 1.39 -1.13 -0.59
C 1.04 0.45 0.41
C 1.29 0.17 1.91
C 1.78 1.73 0.07
Br 1.56 2.26 -1.79
C -0.47 0.67 0.29
O -1.05 1.62 0.77
H -3.14 -1.43 -0.51
H -2.52 -1.19 1.13
H -3.17 0.19 0.25
H -2.39 0.25 -2.28
H -0.81 -2.50 -1.00
H -0.81 -0.73 -2.04
H 2.09 -2.10 0.28
H 2.24 -0.91 -1.78
H 0.77 -0.73 2.24
H 2.35 0.02 2.10
H 0.93 1.01 2.51
H 1.39 2.57 0.65
H 2.85 1.63 0.23

Product (Å), 0.5 kcal/mol from the start
C -2.60 -0.87 0.03
C -1.12 -0.90 -0.12
O -2.57 2.12 -1.67
C -0.39 -1.89 -0.67
Si 1.43 -1.52 -0.63
C 1.19 0.07 0.38
C 1.52 -0.21 1.86
C 1.91 1.34 -0.02
Br 1.56 1.90 -1.85
C -0.33 0.29 0.31
O -0.84 1.36 0.58
H -3.04 -1.79 -0.35
H -2.87 -0.75 1.08
H -3.03 -0.02 -0.51
H -1.88 2.20 -2.34
H -0.89 -2.77 -1.05
H -2.08 2.13 -0.84
H 2.21 -2.52 0.13
H 2.05 -1.32 -1.95
H 1.00 -1.09 2.22
H 2.59 -0.37 2.00
H 1.21 0.64 2.48
H 1.59 2.17 0.61
H 2.99 1.22 0.06

Bond lengths, start to saddle to product (Å; atoms in order): C2-O3 1.43, 1.78, 3.69; C4-H17 1.09, 1.44, 4.37; O3-H17 2.48, 1.23, 0.97


O=C(O)C1(Cl)CO1 → O=C1OC1(Cl)CO

Start (Å)
O -0.24 2.28 -0.26
C 0.25 1.27 0.16
O 1.53 1.16 0.51
C -0.52 -0.03 0.29
Cl -2.17 0.16 0.80
C -0.14 -1.18 -0.54
O 0.20 -1.10 0.86
H 1.66 0.27 0.88
H -0.91 -1.91 -0.77
H 0.69 -1.09 -1.22

Saddle point (Å), 37.0 kcal/mol above the start
O -0.21 2.29 -0.48
C 0.34 1.38 0.15
O 1.47 1.18 0.62
C -0.61 0.20 0.15
Cl -2.13 0.25 0.82
C -0.08 -1.03 -0.44
O 0.52 -1.25 0.85
H 1.21 -0.52 0.94
H -0.80 -1.82 -0.64
H 0.64 -0.88 -1.24

Product (Å), 13.9 kcal/mol from the start
O -0.42 1.57 -0.75
C 0.42 1.58 0.29
O 1.26 2.27 0.75
C -0.43 0.42 0.22
Cl -1.84 0.33 1.22
C -0.01 -0.89 -0.42
O 0.27 -1.88 0.53
H 1.09 -1.67 0.97
H -0.84 -1.25 -1.02
H 0.84 -0.68 -1.08

Bond lengths, start to saddle to product (Å; atoms in order): O3-H8 0.97, 1.75, 3.95; C4-O7 1.41, 1.97, 2.42; O1-C4 2.39, 2.22, 1.51; O7-H8 2.00, 1.00, 0.96


C[C@@]1(N=C=O)CC[C@H]1F → C=CC(F)/C(C)=N\C=O

Start (Å)
C 0.31 -0.49 -1.87
C 0.25 -0.05 -0.43
N 1.49 0.59 -0.06
C 1.88 1.20 0.91
O 2.37 1.81 1.78
C -0.98 0.76 0.06
C -0.98 -0.08 1.36
C -0.10 -1.12 0.65
F -0.88 -2.12 0.10
H 1.16 -1.14 -2.03
H -0.60 -1.02 -2.13
H 0.41 0.39 -2.51
H -1.85 0.56 -0.56
H -0.83 1.84 0.15
H -0.46 0.40 2.18
H -1.94 -0.46 1.71
H 0.73 -1.58 1.18

Saddle point (Å), 69.8 kcal/mol above the start
C 0.70 -0.65 -1.92
C 0.83 -0.31 -0.48
N 1.70 0.57 -0.08
C 1.70 1.04 1.15
O 2.42 1.19 2.08
C -1.93 0.76 0.26
C -0.93 0.24 1.15
C -0.09 -0.90 0.54
F -0.89 -1.87 -0.04
H 0.95 -1.70 -2.08
H -0.34 -0.54 -2.24
H 1.35 -0.02 -2.51
H -1.77 0.79 -0.81
H -2.80 1.26 0.65
H -0.09 1.02 1.36
H -1.31 -0.01 2.14
H 0.48 -1.39 1.33

Product (Å), 15.0 kcal/mol from the start
C 0.45 -0.86 -1.89
C 0.65 -0.31 -0.52
N 1.42 0.68 -0.32
C 1.68 1.20 0.95
O 2.40 0.69 1.77
C -1.73 1.01 0.50
C -1.39 -0.20 0.96
C -0.14 -0.95 0.61
F -0.50 -2.24 0.24
H 0.77 -1.90 -1.92
H -0.61 -0.85 -2.14
H 1.01 -0.27 -2.60
H -1.11 1.56 -0.18
H -2.65 1.47 0.82
H 1.24 2.20 1.09
H -2.04 -0.73 1.64
H 0.50 -1.04 1.49

Bond lengths, start to saddle to product (Å; atoms in order): C2-C6 1.55, 3.05, 2.91; C7-H15 1.09, 1.17, 3.56; C4-H15 2.79, 1.80, 1.10